Computed activation energies (gas phase, no zero-point energy; from a machine-learned potential)

Reactant: C=C(O)C(O)C(C)(C)CNC
Product: CN1CC(C)(C)[C@H](O)[C@]1(C)O
Barrier: 48.2 ± 0.8 kcal/mol

Reactant: C=C(O)C(O)C(C)(C)CNC
Product: CNCC(C)(C)C(O)C(C)=O
Barrier: 56.7 ± 0.8 kcal/mol

Reactant: C=C(O)C(O)C(C)(C)CNC
Product: C=C(O)C=O.CNCC(C)C
Barrier: 90.1 ± 0.8 kcal/mol

Reactant: C=C(O)C(O)C(C)(C)CNC
Product: C=CO.CNCC(C)(C)C=O
Barrier: 94.7 ± 0.8 kcal/mol

Reactant: C=C(O)C(O)C(C)(C)CNC
Product: C=C(O)C(O)C(C)C.C=NC
Barrier: 105.3 ± 0.8 kcal/mol

Reactant: C=C(O)C(O)C(C)(C)CNC
Product: C=C(C)C(O)C(=C)O.CNC
Barrier: 114.5 ± 0.8 kcal/mol

* * *

Reactant: CC(CC#N)N=[N+]=[N-]
Product: CC(=N)CC#N.N#N
Barrier: 40.0 ± 2.1 kcal/mol

Reactant: CC(CC#N)N=[N+]=[N-]
Product: C/C=N/CC#N.N#N
Barrier: 44.1 ± 2.1 kcal/mol

Reactant: CC(CC#N)N=[N+]=[N-]
Product: C/C=N\CC#N.N#N
Barrier: 44.5 ± 2.1 kcal/mol

Reactant: CC(CC#N)N=[N+]=[N-]
Product: C=CCC#N.[N-]=[N+]=N
Barrier: 46.8 ± 0.6 kcal/mol

Reactant: CC(CC#N)N=[N+]=[N-]
Product: C/C=C/C#N.[N-]=[N+]=N
Barrier: 47.0 ± 0.6 kcal/mol

Reactant: CC(CC#N)N=[N+]=[N-]
Product: C/C(CC#N)=N\N=N
Barrier: 63.1 ± 0.6 kcal/mol

Reactant: CC(CC#N)N=[N+]=[N-]
Product: C=C=N.C=CN=[N+]=[N-]
Barrier: 70.6 ± 0.6 kcal/mol